Easiest computed reactions found for COC(=O)CCCO, by partner (electronic energies, gas phase; relative to separate molecules; ±0.03 eV)

| partner | products | barrier (eV) | reaction energy (eV) |
|---|---|---|---|
| hydrogen cyanide | CO/C(=C\CCO)OC=N | 2.11 | 0.98 |
| methyl vinyl ether | COC(=O)CCCOC(C)OC | 2.06 | -0.83 |
| formonitrile oxide | CO/C=N\OC(=O)CCCO | 1.66 | -0.89 |
| hydrogen fluoride | COC(O)(F)CCCO | 1.47 | 0.08 |
| methylamine | CNC(O)(CCCO)OC | 1.76 | 0.14 |
| hydrogen sulfide | COC(O)(S)CCCO | 1.71 | 0.36 |
| methanol | COC(O)(CCCO)OC | 1.82 | 0.11 |